CC(=N)C1CC1 with 6 partners: lowest calculated barriers found (electronic energies, gas phase; reactants and products apart; closed-shell steps only; ±0.6 kcal/mol)

| partner | products | barrier (kcal/mol) | reaction energy (kcal/mol) |
|---|---|---|---|
| hydrogen chloride | CC(N)(Cl)C1CC1 | 4.0 | -15.4 |
| phosphine | CC(N)(P)C1CC1 | 39.2 | -13.6 |
| water | CC(N)(O)C1CC1 | 41.2 | -10.5 |
| methyl vinyl ether | COC(C)NC(C)=C1CC1 | 50.0 | -5.5 |
| hydroxyborane | CCC(BO)C(C)=N | 50.3 | -37.8 |
| trimethylphosphine | C.C/C(=N\P(C)C)C1CC1 | 82.2 | -6.0 |